Computed reactions and barriers (gas phase, electronic energies; reactants and products apart; machine-learned potential)

C[P:4](C)(C)=[CH2:3].N[CH2:1]C=[O:2] → C[P:4](C)(C)([O:2]/C=[CH:1]/N)[CH3:3] (addition): broken C1–H5; formed O2–P4, H5–C3; Ea = 11 ± 1 kcal/mol, ΔE -15 ± 1 kcal/mol

C(=[O:1])[CH2:2][NH2:3].C[P:5](C)(C)=[CH2:4] → C[P:5](C)(C)([NH2:3])[CH2:4][O:1]C=[CH2:2] (two become one): broken C2–N3; formed O1–C4, N3–P5; Ea = 68 ± 2 kcal/mol, ΔE +6 ± 1 kcal/mol

C[P:4](C)(C)=[CH2:3].O=C[CH2:1][NH2:2] → C[P:4](C)(C)([NH2:2])[CH2:3][CH2:1]C=O (two become one): broken C1–N2; formed C1–C3, N2–P4; Ea = 78 ± 1 kcal/mol, ΔE -16 ± 1 kcal/mol


C1OC1N(C[CH:2]=[NH:1])[OH:3] → C1O[C@@H]1N1C[C@H:2]([NH2:1])[O:3]1 (rearrangement): broken O3–H4; formed N1–H4, C2–O3; Ea = 45 ± 1 kcal/mol, ΔE +7 ± 1 kcal/mol

N=CCN(O)[CH:1]1[CH2:2][O:3]1 → N=CCN(O)[C:1]([CH3:2])=[O:3] (rearrangement): broken C1–H4, C2–O3; formed C2–H4; Ea = 60 ± 2 kcal/mol, ΔE -43 ± 1 kcal/mol

N=C[CH2:1][N:2](C1CO1)[OH:3] → N=C/[CH:1]=[N:2]/C1CO1.[OH2:3] (loss of water): broken C1–H4, N2–O3; formed O3–H4; Ea = 60 ± 1 kcal/mol, ΔE -27 ± 1 kcal/mol

N=CC[N:1]([OH:2])[CH:3]1CO1 → N=CC/[N:1]=[C:3]1/CO1.[OH2:2] (loss of water): broken N1–O2, C3–H4; formed O2–H4; Ea = 69 ± 1 kcal/mol, ΔE -20 ± 1 kcal/mol

N=CC[N:1]([OH:2])[CH:3]1CO1 → C1O[CH2:3]1.N=CC[N:1]=[O:2] (fragmentation): broken N1–C3, O2–H4; formed C3–H4; Ea = 100 ± 1 kcal/mol, ΔE +29 ± 1 kcal/mol

N=CC[N:1](C1CO1)[OH:2] → N=CC[NH+:1](C1CO1)[O-:2] ([1,2] hydrogen shift): broken O2–H3; formed N1–H3; Ea = 106 ± 2 kcal/mol, ΔE +22 ± 1 kcal/mol


CC[OH:3].ClC[CH:1]=[O:2] → CC[O:3][CH:1](CCl)[OH:2] (addition): broken O3–H4; formed C1–O3, O2–H4; Ea = 29 ± 1 kcal/mol, ΔE -17 ± 1 kcal/mol

C[CH2:3]O.ClC[CH:1]=[O:2] → C[C@@H:3](O)[C@@H:1](CCl)[OH:2] (addition): broken C3–H4; formed C1–C3, O2–H4; Ea = 71 ± 1 kcal/mol, ΔE -23 ± 1 kcal/mol


C=C[C:4](C)=[CH2:3].F[CH2:2]C=[O:1] → C=C[C:4](C)([O:1]/C=[CH:2]/F)[CH3:3] (addition): broken C2–H5; formed O1–C4, H5–C3; Ea = 37 ± 1 kcal/mol, ΔE -4 ± 1 kcal/mol

C=CC(=[CH2:3])[CH3:4].FC[CH:1]=[O:2] → C=CC([CH2:3][O:2][CH2:1]CF)=[CH2:4] (addition): broken C4–H5; formed C1–H5, O2–C3; Ea = 43 ± 1 kcal/mol, ΔE -4 ± 1 kcal/mol

C=C[C:4](C)=[CH2:3].F[CH2:2]C=[O:1] → C=C[CH:4](C)[CH2:3][O:1]/C=[CH:2]/F (addition): broken C2–H5; formed O1–C3, H5–C4; Ea = 47 ± 1 kcal/mol, ΔE -1 ± 1 kcal/mol

C=C(C)[CH:2]=[CH2:3].O=[CH:1]CF → C=C(C)[CH:2]([C:1](=O)CF)[CH3:3] (addition): broken C1–H4; formed C1–C2, H4–C3; Ea = 52 ± 1 kcal/mol, ΔE -28 ± 1 kcal/mol